Reactions found by calculation (gas phase, no zero-point energy; reactants and products apart; closed-shell steps only)

reactant: S=C=N[C:1]1=[CH:2][S:3]1
product: S=C=N[CH:1]=[C:2]=[S:3]
bonds: broken C1-S3, C2-H4; formed C1-H4
barrier: 100 ± 2 kJ/mol
reaction energy: -111 ± 2 kJ/mol

reactant: C(=[S:1])=[N:2][C:3]1=[CH:4][S:5]1
product: C([S:1][S:5][C:3]#[CH:4])#[N:2]
bonds: broken N2-C3, C4-S5; formed S1-S5
barrier: 161 ± 2 kJ/mol
reaction energy: -47 ± 2 kJ/mol

* * *

reactant: N[CH:2](O)/C=N\C(Cl)=[CH2:1]
product: N/[C:2](O)=C/N=C(/Cl)[CH3:1]
bonds: broken C2-H3; formed C1-H3
barrier: 154 ± 2 kJ/mol
reaction energy: -85 ± 2 kJ/mol

* * *

reactant: NC(C(=O)S)=[CH2:2].S=[C:1]=C1NCS1
product: N/C(=C(/[O-])S)[CH2:2][C:1](=S)C1=[NH+]CS1
bonds: formed C1-C2
barrier: 16 ± 4 kJ/mol
reaction energy: -140 ± 9 kJ/mol

reactant: NC(C(=O)S)=[CH2:2].S=C=[C:1]1NCS1
product: N/C(=C(/[O-])S)[CH2:2][C:1]1(C#[S+])NCS1
bonds: formed C1-C2
barrier: 98 ± 9 kJ/mol
reaction energy: +39 ± 9 kJ/mol

* * *

reactant: C#C[C:1](N)(C#[C:2]C)[O:3][CH2:4]SC
product: C#C[C:1](N)=C=[CH:2]C.CS[CH:4]=[O:3]
bonds: broken C1-O3, C4-H5; formed C2-H5
barrier: 164 ± 3 kJ/mol
reaction energy: -24 ± 3 kJ/mol

reactant: C#C[C:1](C#CC)([NH2:2])[O:3]CSC
product: C#C[C:1](C#CC)=[NH:2].CSC[OH:3]
bonds: broken C1-O3, N2-H4; formed O3-H4
barrier: 201 ± 3 kJ/mol
reaction energy: +34 ± 3 kJ/mol

reactant: C#C[C:1](C#C[CH3:3])(OCSC)[NH2:2]
product: C#C[C:1](=C=C=[CH2:3])OCSC.[NH3:2]
bonds: broken C1-N2, C3-H4; formed N2-H4
barrier: 268 ± 3 kJ/mol
reaction energy: +87 ± 3 kJ/mol

reactant: C#C[C:1](OCSC)([NH2:2])[C:3]#CC
product: C#C[C:1](OCSC)=[NH:2].CC#[CH:3]
bonds: broken C1-C3, N2-H4; formed C3-H4
barrier: 277 ± 3 kJ/mol
reaction energy: +33 ± 3 kJ/mol

reactant: CC#CC(OCSC)([C:2]#[CH:1])[NH2:3]
product: CC#CC1(OCSC)[C:2](=[CH2:1])[NH:3]1
bonds: broken N3-H4; formed C1-H4, C2-N3
barrier: 389 ± 3 kJ/mol
reaction energy: +13 ± 3 kJ/mol

* * *

reactant: O=NPS[CH2:1]O.SCP1C[C:3]1=[CH2:2]
product: O=NPS[C@H:1](O)[C@@:3]1([CH3:2])CP1CS
bonds: broken C1-H4; formed C1-C3, H4-C2
barrier: 337 ± 9 kJ/mol
reaction energy: -145 ± 9 kJ/mol

* * *

reactant: O=[C:1]([Cl:2])[C:3]1(F)[NH:4][O:5]1
product: F[C:3]([NH:4][Cl:2])=[O:5].[O+]#[C-:1]
bonds: broken C1-Cl2, C1-C3, N4-O5; formed Cl2-N4
barrier: 142 ± 2 kJ/mol
reaction energy: -151 ± 2 kJ/mol

reactant: O=[C:1](Cl)[C:2]1(F)[NH:3][O:4]1
product: O=[C:1](Cl)[NH:3][C:2](F)=[O:4]
bonds: broken C1-C2, N3-O4; formed C1-N3
barrier: 174 ± 9 kJ/mol
reaction energy: -326 ± 2 kJ/mol

reactant: O=C(Cl)[C:1]1(F)N[O:2]1
product: O=C(Cl)/[C:1](F)=[NH+]\[O-:2]
bonds: broken C1-O2
barrier: 189 ± 2 kJ/mol
reaction energy: +18 ± 2 kJ/mol

reactant: O=C(Cl)[C:1]1([F:2])[NH:3][O:4]1
product: O=C(Cl)[C:1]([NH:3][F:2])=[O:4]
bonds: broken C1-F2, N3-O4; formed F2-N3
barrier: 238 ± 9 kJ/mol
reaction energy: -25 ± 2 kJ/mol

reactant: O=[C:1]([Cl:2])[C:3]1(F)N[O:4]1
product: O=[C:1]1[C:3](F)([Cl:2])N[O:4]1
bonds: broken C1-Cl2, C3-O4; formed C1-O4, Cl2-C3
barrier: 300 ± 2 kJ/mol
reaction energy: -22 ± 2 kJ/mol

* * *

reactant: CC/[C:1](F)=C\[O:2][CH2:3][NH2:4]
product: CC[CH:1](F)C=[O:2].[CH2:3]=[NH:4]
bonds: broken O2-C3, N4-H5; formed C1-H5
barrier: 166 ± 2 kJ/mol
reaction energy: +41 ± 2 kJ/mol

reactant: CC/C(F)=C\[O:1][CH2:2][NH2:3]
product: CC/C(F)=C\[OH:1].[CH2:2]=[NH:3]
bonds: broken O1-C2, N3-H4; formed O1-H4
barrier: 210 ± 2 kJ/mol
reaction energy: +82 ± 2 kJ/mol

reactant: CC/[C:1](F)=C\[O:2][CH2:3]N
product: CC[C:1](F)(C=[O:2])[CH2:3]N
bonds: broken O2-C3; formed C1-C3
barrier: 233 ± 2 kJ/mol
reaction energy: -66 ± 2 kJ/mol

reactant: C[CH2:1]/[C:2](=C\OCN)[F:3]
product: C[CH:1]=[C:2]=COCN.[FH:3]
bonds: broken C1-H4, C2-F3; formed F3-H4
barrier: 319 ± 2 kJ/mol
reaction energy: +99 ± 2 kJ/mol

reactant: CC/[C:1]([F:2])=[CH:3]\OCN
product: CC[C:1]#[C:3]OCN.[FH:2]
bonds: broken C1-F2, C3-H4; formed F2-H4
barrier: 327 ± 2 kJ/mol
reaction energy: +126 ± 2 kJ/mol

* * *

reactant: C[C@:1]1(CO)C[C@@H:2]1[O:3][N:4]=O
product: C[C:1](CO)(C[CH:2]=[O:3])[N:4]=O
bonds: broken C1-C2, O3-N4; formed C1-N4
barrier: 122 ± 9 kJ/mol
reaction energy: -92 ± 3 kJ/mol

reactant: C[C@]1(CO)[CH2:1][C@@H:2]1[O:3][N:4]=O
product: CC(CO)([CH2:1][N:4]=O)[CH:2]=[O:3]
bonds: broken C1-C2, O3-N4; formed C1-N4
barrier: 129 ± 3 kJ/mol
reaction energy: -83 ± 3 kJ/mol

reactant: C[C@]1(CO)C[C@@H:1]1[O:2][N:3]=O
product: CC1(CO)C[C:1]1=[O:2].O=[NH:3]
bonds: broken C1-H4, O2-N3; formed N3-H4
barrier: 197 ± 3 kJ/mol
reaction energy: +97 ± 9 kJ/mol